Easiest reactions found, calculated (electronic energies, gas phase; relative to separate molecules; ±0.8 kcal/mol)

{
  "reactant": "B[C@@H](C)[C@H](N)O.C#CC(Br)=C=O",
  "reactions_kcal_mol": [
    {
      "product": "C[C@H](BC=C=C(Br)C=O)[C@H](N)O",
      "barrier": 6,
      "reaction_energy": -49,
      "type": "addition"
    },
    {
      "product": "B[C@@H](C)[C@H](N)OC(=O)C(Br)=C=C",
      "barrier": 26,
      "reaction_energy": -46,
      "type": "addition"
    },
    {
      "product": "C=C=C(Br)C(=O)B[C@@H](C)[C@H](N)O",
      "barrier": 36,
      "reaction_energy": -40,
      "type": "addition"
    }
  ]
}